Substituent effects on [R]CC(Cl)C(C)(C)C (loss of hydrogen chloride), calculated (electronic energies, gas phase; products apart; closed-shell steps only; lowest routes found; ±0.02 eV)

R = fluoro: CC(C)(C)C(Cl)CF → CC(C)(C)/C=C/F.Cl

| R | barrier (eV) | reaction energy (eV) |
|---|---|---|
| ethyl | 2.28 | 0.81 |
| H | 2.33 | 0.90 |
| fluoro | 2.58 | 0.77 |
| 2-oxopropyl | 2.32 | 0.85 |
| methyl | 2.26 | 0.80 |